Easiest reactions found, calculated (gas phase, electronic energies; products apart, ions in contact; closed-shell steps only)

From C=NC(=C)C(CO)NS
→ C=[N+]=C(C)C(CO)N[S-]: barrier 106 ± 3 kJ/mol; ΔE = +80 ± 9 kJ/mol  ([1,5] hydrogen shift)
→ C=N/C(C)=C/NS.C=O: barrier 196 ± 3 kJ/mol; ΔE = +86 ± 3 kJ/mol  (loss of formaldehyde)
→ C/N=C1\CSNC1CO: barrier 214 ± 4 kJ/mol; ΔE = -79 ± 3 kJ/mol
→ C=C1NCOCC1NS: barrier 254 ± 3 kJ/mol; ΔE = -41 ± 3 kJ/mol

From C/C=C(/C#CCl)C=O
→ C=C/C(C#CCl)=C\O: barrier 130 ± 2 kJ/mol; ΔE = +24 ± 2 kJ/mol  ([1,5] hydrogen shift)
→ C/C=C(\Cl)C#CC=O: barrier 269 ± 2 kJ/mol; ΔE = -21 ± 2 kJ/mol  ([1,3] shift of a group)
→ C=CC(=C=CCl)C=O: barrier 309 ± 2 kJ/mol; ΔE = -21 ± 2 kJ/mol  ([1,5] hydrogen shift)

From CCC1(Cl)CN=C1O
→ C=N/C(O)=C(/Cl)CC: barrier 162 ± 2 kJ/mol; ΔE = +5 ± 2 kJ/mol  (ring opening)
→ CCC1(Cl)CNC1=O: barrier 206 ± 2 kJ/mol; ΔE = -64 ± 2 kJ/mol  ([1,3] hydrogen shift)
→ C/C=C1/CN=C1O.Cl: barrier 247 ± 2 kJ/mol; ΔE = +76 ± 2 kJ/mol  (loss of hydrogen chloride)
→ C=C.OC1=C(Cl)CN1: barrier 275 ± 2 kJ/mol; ΔE = +188 ± 2 kJ/mol  (loss of ethylene)
→ CCC(Cl)CN=C=O: barrier 312 ± 2 kJ/mol; ΔE = -103 ± 2 kJ/mol

From F[C@]12OCC[C@H]1NC2=S
→ F[C@]12OCC[C@H]1N=C2S: barrier 198 ± 3 kJ/mol; ΔE = +43 ± 3 kJ/mol  ([1,3] hydrogen shift)
→ FC1=CCCO1.N=C=S: barrier 239 ± 9 kJ/mol; ΔE = +50 ± 3 kJ/mol  (retro-[2+2] cycloaddition)
→ N=CCCOC(F)=C=S: barrier 267 ± 3 kJ/mol; ΔE = +178 ± 3 kJ/mol
→ F.S=C1NC2=C1OCC2: barrier 345 ± 3 kJ/mol; ΔE = +278 ± 3 kJ/mol  (loss of hydrogen fluoride)
→ CCOC1(F)C=NC1=S: barrier 438 ± 3 kJ/mol; ΔE = +134 ± 3 kJ/mol

From CNC(O)N=O
→ CNC=O.N=O: barrier 154 ± 9 kJ/mol; ΔE = +15 ± 9 kJ/mol
→ CN.O=CN=O: barrier 162 ± 2 kJ/mol; ΔE = +84 ± 9 kJ/mol  (loss of methylamine)
→ C/N=C/O.N=O: barrier 183 ± 2 kJ/mol; ΔE = +63 ± 2 kJ/mol
→ CN/C(O)=[NH+]\[O-]: barrier 189 ± 2 kJ/mol; ΔE = -18 ± 2 kJ/mol  ([1,2] hydrogen shift)
→ CNO/N=C\O: barrier 253 ± 9 kJ/mol; ΔE = +63 ± 2 kJ/mol  ([1,3] shift of a group)
→ CN/C(O)=N\O: barrier 283 ± 2 kJ/mol; ΔE = -97 ± 2 kJ/mol  ([1,3] hydrogen shift)

From CCNN1CC1(Br)CC
→ CCN[NH+]1C=C1CC.[Br-]: barrier 254 ± 3 kJ/mol; ΔE = +128 ± 3 kJ/mol  (loss of bromide)
→ C.C=NN1CC1(Br)CC: barrier 368 ± 9 kJ/mol; ΔE = +55 ± 3 kJ/mol  (loss of methane)